Loss of water, calculated reaction energy and barrier (gas phase, no zero-point energy; products apart; closed-shell steps only)

reaction energy, barrier in kJ/mol
CC[C@](F)(Cl)[C@H]1[C@H]([SiH3])N1O | CC[C@](F)(Cl)C1=N[C@H]1[SiH3].O | -33 ± 3 | 276 ± 3
NC(O)/C=C/[SiH3] | NC=C=C[SiH3].O | 108 ± 2 | 283 ± 2
COC(=O)C(O)/C=C\F | COC(=O)C=C=CF.O | 120 ± 3 | 305 ± 3
CCC(O)(CC)N=O | C/C=C(/CC)N=O.O | 65 ± 2 | 317 ± 2
OC/C=C/C(F)F | C=C=CC(F)F.O | 93 ± 2 | 324 ± 2
C=CCC(O)/C=C/CC#N | C=CCC=C=CCC#N.O | 108 ± 3 | 332 ± 3
C#CC(O)/C=C/CO | C#CC(O)C=C=C.O | 95 ± 1 | 335 ± 1
C=CC(O)CF | C=C=CCF.O | 99 ± 2 | 336 ± 2
COC/C=C/C(O)C(F)(F)F | COCC=C=CC(F)(F)F.O | 103 ± 3 | 356 ± 3
O=C(O)CC(O)/C=C\O | O.O=C=CC(O)/C=C\O | 171 ± 2 | 363 ± 2